Loss of ammonia, calculated barrier and reaction energy (gas phase, no zero-point energy; products apart; closed-shell steps only; machine-learned potential, ±0.6 kcal/mol)

(barrier, reaction energy; kcal/mol)
CCNC(N)(O)CC → CCNC(=O)CC.N: 39.3, -7.7
CCC(N)(O)C(=O)OC → CCC(=O)C(=O)OC.N: 41.3, 11.3
C=C(C)C(C)(NC)C(N)N → C=C(C)C(C)(C=N)NC.N: 53.8, 11.7
CC[C@@]1(F)[C@H](C)CN=C[C@@H]1N → CC[C@]1(F)C=CN=C[C@H]1C.N: 54.9, 14.5
CC/C([SiH3])=C/NN → CCC(=[SiH2])C=N.N: 62.5, 5.5
C/N=C(\N)CSN → CN=C=CSN.N: 73.9, 34.3